Isomers, calculated energies in kcal/mol (gas phase, no zero-point energy; best shapes found; from a machine-learned potential, ±0.6 kcal/mol)

isomer,energy
C/N=C(\F)C=C=C=O,0
CC12C=C(F)N1C2=O,20
CN1C(=C=O)C=C1F,21
O=CC12C=C(F)N1C2,23